Computed activation energies (gas phase, electronic energies; relative to separate molecules)

From Br.C#CC/C=N/C

| product | barrier (kcal/mol) | kind |
|---|---|---|
| C=C(Br)C/C=N/C | 34.7 ± 0.5 | addition |
| C/N=C/C/C=C/Br | 41.9 ± 0.5 | addition |

From Br.C/N=C/C(F)F

| product | barrier (kcal/mol) | kind |
|---|---|---|
| C/N=C/C(F)Br.F | 48.2 ± 0.5 |  |
| CBr.N=CC(F)F | 59.1 ± 0.5 |  |
| C/N=C(\Br)C(F)F.[H][H] | 66.1 ± 0.5 |  |
| CN(Br)CC(F)F | 67.1 ± 0.5 | addition |

From Br.C/N=C\C(N)=O

| product | barrier (kcal/mol) | kind |
|---|---|---|
| C/N=C\C(N)(O)Br | 10.3 ± 0.5 | addition |
| CN(Br)/C=C(/N)O | 25.4 ± 0.6 | addition |

From Br.C=NC[Si](C)(C)C

| product | barrier (kcal/mol) | kind |
|---|---|---|
| C=NC.C[Si](C)(C)Br | 31.3 ± 0.6 |  |
| C.C=NC[Si](C)(C)Br | 33.2 ± 0.6 |  |

From Br.C/N=C/c1ccc(N)cc1

| product | barrier (kcal/mol) | kind |
|---|---|---|
| C/N=C/C1=CC=C(N)CC1Br | 28.7 ± 0.8 | addition |
| C/N=C/C1=CC=C(N)C(Br)C1 | 39.5 ± 0.8 | addition |
| C/N=C/C1=C[C@H](Br)[C@@H](N)C=C1 | 49.7 ± 0.8 | addition |

From Br.C=NCC(=C)C

| product | barrier (kcal/mol) | kind |
|---|---|---|
| C=NCC(C)(C)Br | 22.7 ± 0.5 | addition |
| C=NCC(C)CBr | 36.5 ± 0.5 | addition |
| C=C(C)CN(C)Br | 51.5 ± 2.2 | addition |

From Br.C/N=C/NC(C)=O

| product | barrier (kcal/mol) | kind |
|---|---|---|
| C/N=C/NC(C)(O)Br | 18.3 ± 0.6 | addition |
| CN/C=[NH+]\C(C)=O.[Br-] | 33.8 ± 0.6 |  |

From C=NCc1ccc(C#N)cc1.Cl

| product | barrier (kcal/mol) | kind |
|---|---|---|
| C=NCc1ccc(C(=N)Cl)cc1 | 35.3 ± 0.9 | addition |
| C=NC[C@@]1(Cl)C=C[C@@H](C#N)C=C1 | 46.9 ± 0.9 | addition |
| C=NCC1(Cl)C=CC(C#N)=CC1 | 52.4 ± 0.9 | addition |
| C=NC[C@H]1C=CC(C#N)=C[C@@H]1Cl | 55.0 ± 0.9 | addition |
| C=NCC1=CC=C(C#N)CC1Cl | 55.1 ± 0.9 | addition |
| C=NC[C@@H]1C=C[C@](Cl)(C#N)C=C1 | 56.0 ± 0.9 | addition |
| C=NCC1=CCC(Cl)(C#N)C=C1 | 56.1 ± 0.9 | addition |

From C/N=C/c1ccc(OC)cc1.Cl

| product | barrier (kcal/mol) | kind |
|---|---|---|
| C/N=C/C1=CCC(Cl)(OC)C=C1 | 34.9 ± 0.8 | addition |
| C/N=C/C1(Cl)C=CC(OC)=CC1 | 47.4 ± 0.9 | addition |

From C=CCN=C.Cl

| product | barrier (kcal/mol) | kind |
|---|---|---|
| C=NCC(C)Cl | 34.3 ± 0.4 | addition |
| CC1CN1CCl | 39.4 ± 0.4 |  |
| C=NCCCCl | 41.0 ± 0.4 | addition |
| C=CCN(C)Cl | 62.6 ± 2.0 | addition |

From C/N=C\Br.Cl

| product | barrier (kcal/mol) | kind |
|---|---|---|
| Br.C/N=C\Cl | 24.4 ± 0.4 |  |
| CN(Cl)CBr | 69.9 ± 2.0 | addition |

From C=NCCCO.Cl

| product | barrier (kcal/mol) | kind |
|---|---|---|
| OCCCNCCl | 11.4 ± 0.5 | addition |
| OC1CC[NH2+]C1.[Cl-] | 84.7 ± 0.5 |  |